Calculated barriers (gas phase, electronic energies; relative to separate molecules)

O=C1OOCC1Cl

| product | barrier (kJ/mol) | kind |
|---|---|---|
| O=C=O.O=CCCl | 137 ± 9 | loss of carbon dioxide |
| Cl.O=c1ccoo1 | 281 ± 2 | loss of hydrogen chloride |


C[C@@H](N)[C@@H]1N[C@@H]1Br

| product | barrier (kJ/mol) | kind |
|---|---|---|
| Br.C[C@@H](N)[C@H]1C=N1 | 182 ± 2 | loss of hydrogen bromide |
| CC(N)C/N=C/Br | 269 ± 2 |  |


C=CC(N)CN(C#CC)CC

| product | barrier (kJ/mol) | kind |
|---|---|---|
| C=C.C=CC(N)CN=C=CC | 217 ± 3 | loss of ethylene |
| C=C[C@@H]1CN(CC)[C][C@@H](C)N1 | 238 ± 4 |  |


CO[SiH](C)C=O

| product | barrier (kJ/mol) | kind |
|---|---|---|
| CO[SiH2]C.[C-]#[O+] | 189 ± 2 | loss of carbon monoxide |
| CO/[Si](C)=C/O | 271 ± 2 | [1,3] hydrogen shift |
| CO[Si](C)=C=O.[H][H] | 307 ± 2 | loss of hydrogen |
| C[SiH]1OCC1=O.[H][H] | 363 ± 2 | loss of hydrogen |


BC=C=O.NOC(F)C=S

| product | barrier (kJ/mol) | kind |
|---|---|---|
| NOC(F)C1[SH+]BC=C1[O-] | 165 ± 3 |  |
| BCC(=O)S/C=C(/F)ON | 169 ± 3 | addition |
| BC#COSCC(F)ON | 176 ± 3 | addition |
| BCC(=O)NOC(F)C=S | 209 ± 3 | addition |


C=C1C(C)=C(C)C1O

| product | barrier (kJ/mol) | kind |
|---|---|---|
| C=C=C(C)/C(C)=C/O | 148 ± 1 | ring opening |
| C=C/C(C)=C(/C)C=O | 320 ± 1 |  |
| C=C1C=C(C)C1=C.O | 339 ± 1 | loss of water |
| CC1=C(C)C(O)=C1C | 364 ± 1 | [1,5] hydrogen shift |